Easiest reactions found, calculated (gas phase, electronic energies; relative to separate molecules; products apart, ions in contact; closed-shell steps only)

CC1=C(Cl)COC1(Br)C#N
  Br.Cc1c(Cl)coc1C#N   Ea = 26.4 ± 0.7 kcal/mol   ΔE = +0.4 ± 0.7 kcal/mol  (loss of hydrogen bromide)
  CC1=C(C#N)OCC1(Cl)Br   Ea = 31.8 ± 2.1 kcal/mol   ΔE = -1.3 ± 0.7 kcal/mol  ([1,3] shift of a group)
  C=C(Cl)C(C)(Br)C(=O)C#N   Ea = 50.3 ± 0.7 kcal/mol   ΔE = +6.5 ± 0.7 kcal/mol
  C#N.Cc1c(Cl)coc1Br   Ea = 55.7 ± 0.7 kcal/mol   ΔE = +13.5 ± 0.7 kcal/mol  (loss of hydrogen cyanide)
  C=C=C(Cl)COC(Br)=C=N   Ea = 84.1 ± 0.7 kcal/mol   ΔE = +68.7 ± 0.7 kcal/mol
CN/C=C(/N)S.CNC/N=C/Br
  CNCN[C@H](Br)[C@H](NC)C(N)=S   Ea = 11.6 ± 0.8 kcal/mol   ΔE = -41.6 ± 0.8 kcal/mol  (addition)
  CNCN[C@H](Br)[C@@H](NC)C(=N)S   Ea = 28.7 ± 0.9 kcal/mol   ΔE = -29.2 ± 0.8 kcal/mol  (addition)
C1=CC2=CC2O1.C=CO/N=C\O
  O/C=N\O[C@H]1C[C@H]2C=C3[C@@H]1[C@H]3O2   Ea = 21.4 ± 0.8 kcal/mol   ΔE = -25.9 ± 0.8 kcal/mol  ([4+2] cycloaddition)
  C=CON1[C@H]2C3=C[C@H](O[C@H]32)[C@H]1O   Ea = 24.2 ± 0.8 kcal/mol   ΔE = +0.5 ± 0.9 kcal/mol  ([4+2] cycloaddition)
  C=CO/N=C(\O)[C@H]1C=C2C[C@H]2O1   Ea = 46.1 ± 1.1 kcal/mol   ΔE = -23.8 ± 0.8 kcal/mol  (addition)
  C=CO/N=C\OC1C=C1CC=O   Ea = 55.2 ± 0.9 kcal/mol   ΔE = -29.6 ± 0.8 kcal/mol
CC(C)=CN(C)[SiH3]
  C/N=C\C(C)(C)[SiH3]   Ea = 57.3 ± 0.5 kcal/mol   ΔE = +15.3 ± 0.5 kcal/mol  ([1,3] shift of a group)
  C=C(C)/C=N\C.[SiH4]   Ea = 78.8 ± 0.5 kcal/mol   ΔE = +40.8 ± 0.5 kcal/mol
C/C=C/C([SiH3])(NCO)OC
  C/C=C/C(N)([SiH3])OC.C=O   Ea = 46.9 ± 0.7 kcal/mol   ΔE = +19.3 ± 0.7 kcal/mol  (loss of formaldehyde)
  C=O.CC/C=C(/[SiH3])NCO   Ea = 48.8 ± 0.7 kcal/mol   ΔE = +7.7 ± 0.7 kcal/mol  (loss of formaldehyde)
  C=O.CC/C=C(\[SiH3])NCO   Ea = 49.1 ± 0.7 kcal/mol   ΔE = +8.1 ± 0.7 kcal/mol  (loss of formaldehyde)
  C/C=C/C([SiH3])=N/CO.CO   Ea = 52.9 ± 0.7 kcal/mol   ΔE = +12.6 ± 0.7 kcal/mol  (loss of methanol)
  C/C=C/C([SiH2-])([NH2+]CO)OC   Ea = 58.9 ± 0.7 kcal/mol   ΔE = +44.0 ± 0.7 kcal/mol  ([1,3] hydrogen shift)
  C=NC([SiH3])(/C=C/C)OC.O   Ea = 64.1 ± 0.7 kcal/mol   ΔE = +13.3 ± 0.7 kcal/mol  (loss of water)
  CC[C@H]1N(CO)[C@@]1([SiH3])OC   Ea = 76.5 ± 0.7 kcal/mol   ΔE = +9.8 ± 0.7 kcal/mol
CO[C@](C)([O-])O[C@H]1CN1
  CC(=O)O[C-]1CN1.CO   Ea = 25.3 ± 0.7 kcal/mol   ΔE = +23.7 ± 0.7 kcal/mol  (loss of methanol)
C[C@H]1COC(=C=N)[C@@H]1C
  C[C@H]1CO[C@]2(C=N)C[C@H]12   Ea = 59.9 ± 0.6 kcal/mol   ΔE = -5.4 ± 0.7 kcal/mol
  C[C@H]1COC2=[C-][NH2+]C[C@@H]21   Ea = 61.6 ± 2.1 kcal/mol   ΔE = +38.9 ± 0.7 kcal/mol
  C[C@H]1CO[C@@]2(C=N2)[C@@H]1C   Ea = 62.2 ± 0.6 kcal/mol   ΔE = +5.4 ± 0.7 kcal/mol
  C.CC1C=C(C#N)OC1   Ea = 78.9 ± 0.6 kcal/mol   ΔE = -10.5 ± 0.6 kcal/mol  (loss of methane)
CCC[C@](C)(CC)[C@@H](C)Br
  Br.C=CC(C)(CC)CCC   Ea = 54.8 ± 0.7 kcal/mol   ΔE = +22.4 ± 0.8 kcal/mol  (loss of hydrogen bromide)
  C=C(CC)CCC.CCBr   Ea = 105.4 ± 0.7 kcal/mol   ΔE = +22.6 ± 0.7 kcal/mol